Lowest calculated barriers found (gas phase, electronic energies; reactants and products apart; closed-shell steps only)

{
 "reactant": "C#CCC(=O)C(N)OC",
 "reactions_kcal_mol": [
  {
   "product": "C#CCC(=O)C=N.CO",
   "barrier": 58.4,
   "reaction_energy": 17.8,
   "error": 0.6,
   "type": "loss of methanol"
  },
  {
   "product": "COC(N)c1ccco1",
   "barrier": 61.8,
   "reaction_energy": -28.9,
   "error": 0.6
  },
  {
   "product": "C#C/C=C(/O)C(N)OC",
   "barrier": 65.4,
   "reaction_energy": 4.2,
   "error": 0.6,
   "type": "[1,3] hydrogen shift"
  },
  {
   "product": "CO[C@@H](N)[C@@H]1C=C=CO1",
   "barrier": 69.2,
   "reaction_energy": 41.7,
   "error": 0.6
  },
  {
   "product": "COC1NC=CCC1=O",
   "barrier": 85.8,
   "reaction_energy": -30.4,
   "error": 0.6
  },
  {
   "product": "C=C1CC(=O)C(OC)N1",
   "barrier": 86.8,
   "reaction_energy": -29.8,
   "error": 0.7
  }
 ]
}


{
 "reactant": "C=C=C1N/C1=C(/Cl)C#N",
 "reactions_kcal_mol": [
  {
   "product": "C=C=C=C1NN=C=C1Cl",
   "barrier": 49.0,
   "reaction_energy": 30.4,
   "error": 2.1,
   "type": "[1,5] shift of a group"
  },
  {
   "product": "C=C=C1N=C1C(Cl)=C=N",
   "barrier": 49.3,
   "reaction_energy": 18.1,
   "error": 0.7,
   "type": "[1,5] hydrogen shift"
  },
  {
   "product": "C=C=CN=C=C(Cl)C#N",
   "barrier": 61.1,
   "reaction_energy": -18.4,
   "error": 0.7
  },
  {
   "product": "C=C=C1[C@@H]2N1[C@@]2(Cl)C#N",
   "barrier": 67.3,
   "reaction_energy": 11.1,
   "error": 0.6
  },
  {
   "product": "C#CC1=C(C(Cl)C#N)N1",
   "barrier": 71.8,
   "reaction_energy": 22.2,
   "error": 0.7,
   "type": "[1,5] hydrogen shift"
  }
 ]
}


{
 "reactant": "C/C(Cl)=C(/C)Cl.CC1CCP1O",
 "reactions_kcal_mol": [
  {
   "product": "C[C@@H]1CCP(O)[C@](C)(Cl)[C@@]1(C)Cl",
   "barrier": 43.9,
   "reaction_energy": -39.2,
   "error": 0.8
  },
  {
   "product": "C[C@@H]1CCP1O[C@@](C)(Cl)[C@H](C)Cl",
   "barrier": 56.4,
   "reaction_energy": -17.6,
   "error": 0.9,
   "type": "addition"
  }
 ]
}


{
 "reactant": "CSC(C)SSN",
 "reactions_kcal_mol": [
  {
   "product": "C=CSC.NSS",
   "barrier": 61.8,
   "reaction_energy": 25.3,
   "error": 0.5
  },
  {
   "product": "C/[S+]=C(\\C)S[S-].N",
   "barrier": 65.4,
   "reaction_energy": 15.7,
   "error": 0.5,
   "type": "loss of ammonia"
  }
 ]
}


{
 "reactant": "CS[C@@H]1C[C@H]1O.O=C(S)Cl",
 "reactions_kcal_mol": [
  {
   "product": "CS[C@@H]1C[C@H]1O.Cl.O=C=S",
   "barrier": 9.2,
   "reaction_energy": -11.8,
   "error": 0.7,
   "type": "loss of hydrogen chloride"
  },
  {
   "product": "CS[C@@H]1C[C@H]1OC(=O)S.Cl",
   "barrier": 27.6,
   "reaction_energy": -11.6,
   "error": 0.7
  },
  {
   "product": "CSCCC(O)SC(=O)Cl",
   "barrier": 34.3,
   "reaction_energy": -33.3,
   "error": 0.7
  },
  {
   "product": "CS[C@@H]1C[C@H]1O[C@@](O)(S)Cl",
   "barrier": 41.3,
   "reaction_energy": 0.5,
   "error": 0.7,
   "type": "addition"
  },
  {
   "product": "CS[C@@H]1C[C@H]1O[C@](O)(S)Cl",
   "barrier": 41.6,
   "reaction_energy": -0.6,
   "error": 0.7,
   "type": "addition"
  },
  {
   "product": "CS[C@@H]1C[C@H]1OC(=O)Cl.S",
   "barrier": 43.9,
   "reaction_energy": -6.2,
   "error": 0.7
  }
 ]
}


{
 "reactant": "C=C1O[C@@H](O)[C@]1(Cl)C(C)C",
 "reactions_kcal_mol": [
  {
   "product": "CC(=O)C(Cl)(C=O)C(C)C",
   "barrier": 45.0,
   "reaction_energy": -17.3,
   "error": 0.7
  },
  {
   "product": "C=C(O)C(Cl)(C=O)C(C)C",
   "barrier": 45.4,
   "reaction_energy": -7.6,
   "error": 0.7
  },
  {
   "product": "C=C(OC=O)C(Cl)C(C)C",
   "barrier": 69.2,
   "reaction_energy": -13.8,
   "error": 0.7
  }
 ]
}


{
 "reactant": "CC(S)NS.NCC(O)N=O",
 "reactions_kcal_mol": [
  {
   "product": "CC(S)N(S)[NH+]([O-])C(O)CN",
   "barrier": 30.6,
   "reaction_energy": 2.9,
   "error": 2.2,
   "type": "addition"
  }
 ]
}


{
 "reactant": "CC/C=C(/CC)CCO",
 "reactions_kcal_mol": [
  {
   "product": "C=C(CC)CCC.C=O",
   "barrier": 45.2,
   "reaction_energy": 20.3,
   "error": 0.4,
   "type": "loss of formaldehyde"
  },
  {
   "product": "CCCC1(CC)CCO1",
   "barrier": 67.5,
   "reaction_energy": 6.2,
   "error": 0.4
  },
  {
   "product": "CC[C@@H]1CCO[C@@H]1CC",
   "barrier": 76.1,
   "reaction_energy": -8.2,
   "error": 0.4
  },
  {
   "product": "C.C=C/C(=C\\CO)CC",
   "barrier": 82.9,
   "reaction_energy": 20.1,
   "error": 2.0,
   "type": "loss of methane"
  },
  {
   "product": "CCC(CCO)C1CC1",
   "barrier": 88.4,
   "reaction_energy": 10.1,
   "error": 2.0
  },
  {
   "product": "C=O.CC/C=C(\\C)CC",
   "barrier": 92.1,
   "reaction_energy": 19.6,
   "error": 0.4,
   "type": "loss of formaldehyde"
  }
 ]
}


{
 "reactant": "CC[C@@](S)(NO)[C@@H](N)CO",
 "reactions_kcal_mol": [
  {
   "product": "CC[C@@]([S-])([NH2+]O)[C@@H](N)CO",
   "barrier": 32.4,
   "reaction_energy": 9.7,
   "error": 0.7,
   "type": "[1,3] hydrogen shift"
  },
  {
   "product": "CC[C@](O)(NS)[C@@H](N)CO",
   "barrier": 56.2,
   "reaction_energy": -24.4,
   "error": 0.7
  },
  {
   "product": "CCC(=N)C(N)CO.OS",
   "barrier": 63.3,
   "reaction_energy": -5.9,
   "error": 2.1
  },
  {
   "product": "CCC(S)(/C=C\\O)NO.N",
   "barrier": 72.1,
   "reaction_energy": 16.8,
   "error": 0.7,
   "type": "loss of ammonia"
  },
  {
   "product": "C=C(N)C(S)(CC)NO.O",
   "barrier": 79.0,
   "reaction_energy": 9.3,
   "error": 0.7,
   "type": "loss of water"
  },
  {
   "product": "CC.NC(CO)C(=S)NO",
   "barrier": 79.5,
   "reaction_energy": -0.4,
   "error": 0.7,
   "type": "loss of ethane"
  },
  {
   "product": "C=O.CCC(S)(CN)NO",
   "barrier": 100.6,
   "reaction_energy": 20.2,
   "error": 0.7,
   "type": "loss of formaldehyde"
  }
 ]
}


{
 "reactant": "C=CC1(N=O)CC1=N",
 "reactions_kcal_mol": [
  {
   "product": "C=CC(CC#N)N=O",
   "barrier": 54.1,
   "reaction_energy": -34.3,
   "error": 0.6
  },
  {
   "product": "C=CC(C)(C#N)N=O",
   "barrier": 80.9,
   "reaction_energy": -33.5,
   "error": 0.6
  }
 ]
}


{
 "reactant": "C1[C@@H]2OOO[C@H]12.CC#C/C=C/N",
 "reactions_kcal_mol": [
  {
   "product": "CC=C=C[C@@H](N)[C@H]1[C@@H]2OOO[C@@H]21",
   "barrier": 65.1,
   "reaction_energy": -15.5,
   "error": 0.9,
   "type": "addition"
  }
 ]
}


{
 "reactant": "CNOP(O)SC1=NCC1",
 "reactions_kcal_mol": [
  {
   "product": "CNOP=O.S=C1CCN1",
   "barrier": 6.0,
   "reaction_energy": 5.1,
   "error": 0.7
  },
  {
   "product": "C=NC(=C)SP(O)ONC",
   "barrier": 34.7,
   "reaction_energy": -1.0,
   "error": 0.7,
   "type": "ring opening"
  },
  {
   "product": "C=C.CNOP(O)SC#N",
   "barrier": 53.2,
   "reaction_energy": 3.7,
   "error": 2.1,
   "type": "retro-[2+2] cycloaddition"
  }
 ]
}